Calculated barriers (gas phase, electronic energies; relative to the pair in contact; from a machine-learned potential)

reactant: O=C1C=CC(=O)[CH:1]=C1c1ccc(F)cc1.[BH4-:2]
product: O=C1C=CC([O-])=C(c2ccc(F)cc2)[CH2:1]1.[BH3:2]
bonds: broken B2-H3; formed C1-H3
barrier: 6.0 ± 1.1 kcal/mol

reactant: O=C1C=C(c2ccc(F)cc2)[C:1](=O)[CH:2]=C1.[BH4-:3]
product: O=C(C=[CH2:2])/C=C(/c1ccc(F)cc1)[C:1](=O)[BH3-:3]
bonds: broken C1-C2, B3-H4; formed C1-B3, C2-H4
barrier: 52.8 ± 1.1 kcal/mol


reactant: C=CCC1=CC(=O)C=CC1=[O:1].[BH4-:2]
product: C=CCc1cc([O-])ccc1[OH+:1][BH3-:2]
bonds: broken B2-H3; formed O1-B2, O1-H3
barrier: 19.3 ± 0.8 kcal/mol

reactant: C=CCC1=C[C:1](=[O:2])C=CC1=O.[BH4-:3]
product: C=CCC1=C[C:1]([OH:2])([BH3-:3])C=CC1=O
bonds: broken B3-H4; formed C1-B3, O2-H4
barrier: 36.6 ± 0.8 kcal/mol


reactant: O=C1C=[CH:1]C(=O)C=C1CCO.[BH4-:2]
product: O=C1C=C(CCO)C([O-])=C[CH2:1]1.[BH3:2]
bonds: broken B2-H3; formed C1-H3
barrier: 7.0 ± 0.8 kcal/mol

reactant: O=C1C=CC(=O)[C:1](CCO)=C1.[BH4-:2]
product: O=C1C=CC([O-])=C[CH:1]1CCO.[BH3:2]
bonds: broken B2-H3; formed C1-H3
barrier: 8.2 ± 0.8 kcal/mol

reactant: O=C1C=CC(=[O:1])C(CCO)=C1.[BH4-:2]
product: [H:3][H:4].[O-]c1ccc([O:1][BH2:2])c(CCO)c1
bonds: broken B2-H3, B2-H4; formed O1-B2, H3-H4
barrier: 40.1 ± 2.2 kcal/mol